Calculated reactions (gas phase, electronic energies; relative to separate molecules)

{"reactant": "C=CCC(Cl)(Cl)C(=O)CC", "reactions_kcal_mol": [{"product": "C=CCOC(CC)=C(Cl)Cl", "barrier": 55, "error": 1, "type": "[3,3] sigmatropic shift"}, {"product": "C=C/C=C(\\Cl)C(=O)CC.Cl", "barrier": 59, "error": 1, "type": "loss of hydrogen chloride"}, {"product": "C/C=C1\\OCCCC1(Cl)Cl", "barrier": 60, "error": 1}, {"product": "C=CCC(Cl)(Cl)/C(O)=C/C", "barrier": 77, "error": 1, "type": "[1,3] hydrogen shift"}, {"product": "CCC(=O)C(Cl)(Cl)C1CC1", "barrier": 79, "error": 2}]}
{"reactant": "BrC1=CCN1.O=C(F)ON1NO1", "reactions_kcal_mol": [{"product": "BrC1=CCN1.N1=NO1.O=C(O)F", "barrier": 13, "error": 1}, {"product": "O[C@@](F)(ON1NO1)[C@@H]1CN=C1Br", "barrier": 22, "error": 1, "type": "addition"}]}